Isomers by computed energy, kcal/mol (electronic energies, gas phase; best shapes found; ±0.4 kcal/mol)

C=CCC(N)=C=C=O  0.0
C=COC#CC(=C)N  37.5
N=C1C#COCCC1  37.6

COCC(O)C=O  0.0
CO/C=C(\O)CO  6.4
COC1CC1(O)O  14.5